Calculated relative energies of isomers, kJ/mol (gas phase, no zero-point energy; best shapes found)

CN(N)/C=N/CBN < CN(N)C1=NC[BH2-][NH2+]1 < C[NH+](N)C1=NC[BH2-]N1
0, 99 ± 2, 202 ± 2

CCC(CC)CC(C)=O < CCC(/C=C(/C)O)CC < C=C(O)CC(CC)CC
0, 36 ± 2, 48 ± 2

CC1(C)CC(=O)P1 < CC1(C)CC(O)=P1 < CC1(C)C=C(O)P1
0, 20 ± 2, 49 ± 2

CC1C=NCN(CO)C1 < CC1=CN(CO)CNC1 < C=NCC(C)/C=N/CO < C=NC/C(C)=C\NCO < C=NCN(/C=C/C)CO < C=[NH+]C/C(C)=C/[N-]CO
0, 2 ± 3, 58 ± 3, 63 ± 3, 75 ± 3, 227 ± 9

C=C(C)SSC#N < S=C=NCCC=S < N#CSCC1CS1 < C=CCSSC#N < N#CSCCC=S < N#CSSC1CC1
0, 6 ± 2, 8 ± 2, 10 ± 2, 22 ± 2, 33 ± 2

NCC1(C(=O)C=O)SCC1=O < O=C1CONCC12SCC2=O < O=CCSC1=CNOCC1=O < O=C1CONCC12SC=C2O < O=CCON/C=C1\SCC1=O < O=C1CSC12C[NH2+]OC=C2[O-]
0, 126 ± 3, 134 ± 3, 187 ± 3, 209 ± 3, 319 ± 3